Calculated reactions, lowest barriers found (gas phase, electronic energies; products apart; closed-shell steps only)

C=CC(C=O)CC#N

| product | barrier (kcal/mol) | reaction energy (kcal/mol) | kind |
|---|---|---|---|
| C=C=NC/C=C\C=O | 50.6 ± 0.6 | 30.1 ± 0.6 | [3,3] sigmatropic shift |
| C=C/C(=C/O)CC#N | 70.2 ± 0.6 | 2.9 ± 0.6 | [1,3] hydrogen shift |
| C#C.N#CC/C=C/O | 72.4 ± 0.6 | 46.8 ± 0.6 | loss of acetylene |
| C=C.N#C/C=C/C=O | 77.4 ± 0.6 | 25.1 ± 0.6 | loss of ethylene |
| C=C=N.C=CC=C=O | 86.0 ± 0.6 | 45.1 ± 0.6 |  |
| C=C[C@@H]1C=C=N[C@@H]1O | 86.2 ± 0.6 | 77.3 ± 2.1 |  |
| N=C1CC=C(C=O)C1 | 112.1 ± 2.1 | -6.1 ± 0.6 |  |

* * *

CC#CCOCOCS(C)(=O)=O

| product | barrier (kcal/mol) | reaction energy (kcal/mol) | kind |
|---|---|---|---|
| C=C=CC.CS(=O)(=O)COC=O | 46.5 ± 0.9 | -6.7 ± 0.9 |  |
| C=S(=O)(O)COCOCC#CC | 64.2 ± 0.8 | 46.8 ± 0.8 | [1,3] hydrogen shift |

* * *

C=C=C1CC(=O)C(C)=N1

| product | barrier (kcal/mol) | reaction energy (kcal/mol) | kind |
|---|---|---|---|
| C=C1C2=NC1(C)C(=O)C2 | 74.8 ± 0.6 | 68.0 ± 0.7 | ring closure (ring of 4) |
| C=C=C1CC(=O)C(=C)N1 | 76.5 ± 0.7 | 7.5 ± 0.6 | [1,3] hydrogen shift |
| C#CC1=[NH+]C(C)=C([O-])C1 | 84.7 ± 0.8 | 22.0 ± 0.7 | [1,4] hydrogen shift |
| C=C1O[C@@]23C[C@@]12N=C3C | 109.6 ± 2.1 | 75.4 ± 0.6 |  |